Lowest calculated barriers found (gas phase, no zero-point energy; products apart)

{"reactant": "C[BH2-][S+]1CC1CO", "reactions_kcal_mol": [{"product": "C=CCO.CBS", "barrier": 26.9, "reaction_energy": -14.0, "error": 0.5}, {"product": "CBSCCCO", "barrier": 39.1, "reaction_energy": -36.9, "error": 0.5}, {"product": "CBSC(C)CO", "barrier": 40.7, "reaction_energy": -38.6, "error": 0.5}, {"product": "CBOCC1CS1.[H][H]", "barrier": 61.3, "reaction_energy": -16.9, "error": 0.6, "type": "loss of hydrogen"}]}

{"reactant": "SC1=CC2ON2S1", "reactions_kcal_mol": [{"product": "[SH+]=C1S[N-][C@H]2O[C@@H]12", "barrier": 18.8, "reaction_energy": -12.9, "error": 2.1}, {"product": "O=c1cc(S)s[nH]1", "barrier": 21.5, "reaction_energy": -67.1, "error": 2.1}, {"product": "O=N/C=C\\C(=S)S", "barrier": 29.1, "reaction_energy": 2.1, "error": 2.1}, {"product": "S=C1CC2ON2S1", "barrier": 52.4, "reaction_energy": -8.7, "error": 0.5, "type": "[1,3] hydrogen shift"}]}

{"reactant": "CC[C@H]1[C@]2(C)C[C@H](C)[Si@]12C", "reactions_kcal_mol": [{"product": "CCC1=C(C)C[C@H](C)[Si@H]1C", "barrier": 25.5, "reaction_energy": -42.4, "error": 0.7}, {"product": "C/C=C/[Si@@]1(C)[C@@H](C)C[C@H]1C", "barrier": 65.9, "reaction_energy": -29.3, "error": 0.7}]}